Calculated reactions, lowest barriers found (gas phase, electronic energies; reactants and products apart; closed-shell steps only; from a machine-learned potential)

# CBC#CCNN
* C=C=CBC.N=N, barrier 46 ± 1 kcal/mol, ΔE +20 ± 1 kcal/mol
* CBC#CC=N.N, barrier 56 ± 1 kcal/mol, ΔE -11 ± 1 kcal/mol  (loss of ammonia)
* C#CCNNBC, barrier 74 ± 2 kcal/mol, ΔE -19 ± 1 kcal/mol
# C#CC1=C(N=N)CCCN1
* C1=CNN=C2CCCNC=12, barrier 45 ± 1 kcal/mol, ΔE -18 ± 1 kcal/mol  (ring closure (ring of 6))
* C#C[C@H]1N2CCC[C@]12N=N, barrier 90 ± 2 kcal/mol, ΔE +27 ± 1 kcal/mol
# C[C@H]1N[C@H](N)[C@@]1(C)O
* C[C@@H](N)[C@](C)(O)C=N, barrier 57 ± 1 kcal/mol, ΔE -9 ± 1 kcal/mol
# COC(CO)CN(C)C
* C=C(CO)OC.CNC, barrier 71 ± 1 kcal/mol, ΔE +17 ± 1 kcal/mol  (loss of dimethylamine)
* CN(C)C/C=C\O.CO, barrier 74 ± 1 kcal/mol, ΔE +8 ± 1 kcal/mol  (loss of methanol)
* CN(C)C/C=C/O.CO, barrier 75 ± 1 kcal/mol, ΔE +15 ± 1 kcal/mol  (loss of methanol)
* C=C(CN(C)C)OC.O, barrier 77 ± 1 kcal/mol, ΔE +7 ± 1 kcal/mol  (loss of water)
* C.CN(C)CC(=O)CO, barrier 91 ± 2 kcal/mol, ΔE -6 ± 1 kcal/mol  (loss of methane)
* COC1CCN(C)C1.O, barrier 101 ± 2 kcal/mol, ΔE -6 ± 1 kcal/mol  (loss of water)
* C=O.COCCN(C)C, barrier 103 ± 1 kcal/mol, ΔE +22 ± 1 kcal/mol  (loss of formaldehyde)
# C[C@H]1C[Si@@H](N)CN1C
* CC1C[Si-](N)C[NH+]1C, barrier 60 ± 1 kcal/mol, ΔE +51 ± 1 kcal/mol  (hydrogen shift)
* C=CC[SiH](N)CNC, barrier 70 ± 1 kcal/mol, ΔE +16 ± 1 kcal/mol
* CC(C)N(C)C[SiH]=N, barrier 83 ± 1 kcal/mol, ΔE +47 ± 1 kcal/mol
# CC(CO)c1ccc(C#N)cc1
* C/C=C1\C=CC(C#N)=CC1.C=O, barrier 62 ± 1 kcal/mol, ΔE +51 ± 1 kcal/mol  (loss of formaldehyde)
* C[C@H]1CO[C@H]2CC(C#N)=CC=C12, barrier 83 ± 1 kcal/mol, ΔE +23 ± 1 kcal/mol
* C=O.CCc1ccc(C#N)cc1, barrier 94 ± 1 kcal/mol, ΔE +19 ± 1 kcal/mol  (loss of formaldehyde)
# C=C=C=NCCl.C[C@H](O)[C@@H](S)Cl
* C=C/C(=N/CCl)S[C@@H](Cl)[C@H](C)O, barrier 25 ± 1 kcal/mol, ΔE -43 ± 1 kcal/mol  (addition)
# NCCC(CO)Oc1ccccc1
* NC/C=C\CO.Oc1ccccc1, barrier 73 ± 1 kcal/mol, ΔE +20 ± 1 kcal/mol
* C=C(CCN)Oc1ccccc1.O, barrier 81 ± 1 kcal/mol, ΔE +11 ± 1 kcal/mol  (loss of water)
* NCC[C@H]1CO[C@@H]2C=CC=C[C@H]2O1, barrier 98 ± 1 kcal/mol, ΔE +25 ± 1 kcal/mol